Computed reactions and their energies (electronic energies, gas phase; reactants and products apart; closed-shell steps only)

reaction, reaction energy (kcal/mol)
CC1=Nc2con1[nH]s2>>CC1=NNSC(C=O)=N1  -90 ± 1
CC1=Nc2con1[nH]s2>>CC1=NOC=C([S+]=N)[N-]1  -39 ± 2
C[C@@H]1C[C@H](O)[C@@H](Cl)C1>>C[C@H]1C=C[C@@H](O)C1.Cl  17 ± 1
C[C@@H]1C[C@H](O)[C@@H](Cl)C1>>CC1CC=C(O)C1.Cl  14 ± 1
C[C@@H]1C[C@H](O)[C@@H](Cl)C1>>C[C@@H]1C=C[C@@H](Cl)C1.O  11 ± 1
C[C@@H]1C[C@H](O)[C@@H](Cl)C1>>C[C@@H]1C[C@H](O)C[C@H]1Cl  1 ± 1
C[C@@H]1C[C@H](O)[C@@H](Cl)C1>>CC1CC=C(Cl)C1.O  11 ± 1
C[C@@H]1C[C@H](O)[C@@H](Cl)C1>>CC(C)CC(Cl)C=O  7 ± 1
CC(=N)C(=N)N.FC1(Br)CCS1>>C/C(=N\C(F)(Br)CCS)C(=N)N  -18 ± 1
C#CC(=C=O)N1OO1.CSC(N)C=O>>CS[C@@H](N)[C@H]1C=C=C(N2OO2)C(=O)O1  -16 ± 1
ClC1NC=CO1.NC=C=CCO>>N[C@@H](/C=C\CO)[C@H]1C=N[C@H](Cl)O1  -40 ± 1
CCN(O)/C(C)=C(\C)OC>>C=C(OC)/C(C)=N/CC.O  -29 ± 1